Calculated relative energies of isomers, kJ/mol (gas phase, electronic energies; best shapes found; from a machine-learned potential, ±3 kJ/mol)

CC1(Cl)CC=C[NH+]=C1[BH2-]O < B[C@@]12NC[C@@H](C[C@]1(C)Cl)O2 < BC1=NC[C@H](O)C[C@]1(C)Cl
0, 110, 111

C=CC1=C(C)SC=C=C1 < C#C/C=C(/C=C)C(C)=S < C#C/C=C(\C=C)C(C)=S < C=C1SC=C=C/C1=C/C < CC1=C2[C@@H]3C(=CS1)C[C@H]23
0, 7, 9, 36, 155

C=C=C(C)/C(C=N)=C\C < C=CNC=C=C(C)C=C < C=C=C(C)C1=CNC1C < C#C/C(C)=C1\CNC1C
0, 35, 63, 71

C=C(Br)O/C=C1/C(=C=N)C1N < C=C(Br)OC#CC(N)C=C=N < C=C(Br)OC#C/C(N)=C\[C]N < C=C(Br)OC#CC(N)C#CN
0, 6, 45, 60